Computed reactions and their energies (electronic energies, gas phase; reactants and products apart; from a machine-learned potential, ±0.4 kcal/mol)

reactant: Cl[C:4]#[C:3]C[S:2][OH:1]
product: Cl/[CH:4]=[C:3]1\C[S:2]1=[O:1]
bonds: broken O1–H5; formed S2–C3, C4–H5
reaction energy: -3.9 kcal/mol

reactant: ClC#C[CH2:3][S:2][OH:1]
product: ClC#C[CH:3]=[S:2].[OH2:1]
bonds: broken O1–S2, C3–H4; formed O1–H4
reaction energy: 2.4 kcal/mol

reactant: Cl[C:4]#[C:3]C[S:2][OH:1]
product: Cl/[C:4]([OH:1])=[C:3]1\C[S:2]1
bonds: broken O1–S2; formed O1–C4, S2–C3
reaction energy: -24.0 kcal/mol

* * *

reactant: C1S[BH:4][C:3]1=[S:2].NCCC(Cl)[NH2:1]
product: NCCC(Cl)[NH2+:1][C:3]12CS[BH-:4]1[S:2]2
bonds: formed N1–C3, S2–B4
reaction energy: 0.9 kcal/mol